Calculated relative energies of isomers, kcal/mol (gas phase, no zero-point energy; best shapes found; from a machine-learned potential, ±0.6 kcal/mol)

C=N/C=N\C(CO)NC=O  0.0
C\N=C/N=C(CO)/N=C/O  5.4
C=N/C=N\C(CO)/N=C/O  11.5

CCC(CCPC)C(=O)F  0.0
CC[C@H]1CCP(C)[C@@]1(O)F  0.5
CC/C(CCPC)=C(\O)F  24.2

C=C1CNPC1C  0.0
C=C(C)C(C)P=N  8.5
C[C@H]1P2NC[C@@]12C  10.8
C=C(CN)C(C)=P  21.2
C/C=C(\C)CN=P  21.5
C/C=C(/C)CN=P  22.1

C=C(C(=N)CS)C(=O)S  0.0
C=C(S)C(=O)C(=N)CS  4.8
N/C(CS)=C1\CC(=S)O1  14.1
N=C(CS)[C@]12C[C@@]1(S)O2  59.5

O[C@]12CCCN[C@H]1COC2  0.0
COCC1NCCCC1=O  8.0
CO/C=C/C(=O)CCCN  14.9
COCC1NCCC=C1O  16.1
COC/C=N/CCCC=O  26.3
C=CCNC(C=O)COC  35.6

CNCB(C)Cl  0.0
CNC(C)BCl  12.7
C/[NH+]=C\[BH-](C)Cl  15.4